Computed activation energies (gas phase, no zero-point energy; relative to separate molecules)

Start: C=CC(=O)CC(F)(F)F.Cl
→ O/C(=C\CCl)CC(F)(F)F: activation energy 12.5 ± 0.7 kcal/mol  (addition)
→ C=CC(O)(Cl)CC(F)(F)F: activation energy 29.5 ± 0.7 kcal/mol  (addition)
→ CC(Cl)C(=O)CC(F)(F)F: activation energy 41.4 ± 0.7 kcal/mol  (addition)
→ O=C(CCCl)CC(F)(F)F: activation energy 41.9 ± 0.7 kcal/mol  (addition)
→ C/C=C(/CC(F)(F)F)OCl: activation energy 52.2 ± 2.1 kcal/mol  (addition)

Start: CC(=O)/C=C\CN.Cl
→ C/C(O)=C/C(Cl)CN: activation energy 11.1 ± 0.6 kcal/mol  (addition)
→ CC(O)(Cl)/C=C\CN: activation energy 23.3 ± 0.6 kcal/mol  (addition)
→ CC(=O)CC(Cl)CN: activation energy 33.0 ± 0.6 kcal/mol  (addition)
→ C=CCN.CC(=O)Cl: activation energy 46.8 ± 0.6 kcal/mol